Lowest calculated barriers found (gas phase, no zero-point energy; relative to separate molecules; ±0.8 kcal/mol)

reaction, barrier, reaction energy (kcal/mol)
NOCSCF.O=C(F)CC=S >> OC(F)(CC=S)NOCSCF  32.5  -9.6